Lowest calculated barriers found (gas phase, no zero-point energy; products apart; machine-learned potential)

Start: C=C(C)C/N=C(\C)NCC

| product | barrier (kJ/mol) | reaction energy (kJ/mol) | kind |
|---|---|---|---|
| C=C(C)CN/C(C)=N/CC | 188 ± 3 | 3 ± 3 | [1,3] hydrogen shift |
| C.C=C(C)CN=C=NCC | 401 ± 3 | 93 ± 3 | loss of methane |

Start: C[C@]1(O)O[C@@]1(C)O

| product | barrier (kJ/mol) | reaction energy (kJ/mol) | kind |
|---|---|---|---|
| CC(=O)C(C)(O)O | 124 ± 1 | -75 ± 1 |  |
| C=C(O)C(C)(O)O | 172 ± 1 | -22 ± 1 |  |

Start: CNO/C=C\C(C)=O

| product | barrier (kJ/mol) | reaction energy (kJ/mol) | kind |
|---|---|---|---|
| C=N.CC(=O)CC=O | 133 ± 3 | -94 ± 2 |  |